Computed reactions, easiest found (gas phase, no zero-point energy; relative to separate molecules; products apart, ions in contact; closed-shell steps only; from a machine-learned potential)

From C[C@@H]1CCC(C)(C)C[C@]1(C)F

| product | barrier (eV) | reaction energy (eV) |
|---|---|---|
| C=C1CC(C)(C)CCC1C.F | 2.41 ± 0.03 | 0.90 ± 0.03 |
| C=C(F)CC(C)(C)CCCC | 5.03 ± 0.03 | 1.14 ± 0.03 |
| C=C(C)C[C@](C)(F)[C@H](C)CC | 5.07 ± 0.03 | 1.00 ± 0.03 |

* * *

From C=CC=O.Oc1ccccc1

| product | barrier (eV) | reaction energy (eV) |
|---|---|---|
| O=C[C@@H]1C[C@H]2C=C[C@]1(O)C=C2 | 1.29 ± 0.02 | 0.16 ± 0.02 |
| O=C[C@@H]1C[C@H]2C=C[C@@H]1C=C2O | 1.39 ± 0.02 | 0.14 ± 0.02 |
| C[C@@H](C=O)[C@H]1C=CC=CC1=O | 1.40 ± 0.02 | -0.12 ± 0.02 |
| O=C[C@@H]1C[C@]2(O)C=C[C@H]1C=C2 | 1.41 ± 0.02 | 0.25 ± 0.02 |
| OC1=C[C@@H]2OC=CC[C@@H]2C=C1 | 1.65 ± 0.02 | 0.24 ± 0.02 |
| C=C[C@@H]1O[C@@H]2C=C[C@H]1C(O)=C2 | 1.85 ± 0.02 | 1.14 ± 0.02 |
| CC(C=O)Oc1ccccc1 | 2.35 ± 0.02 | -0.61 ± 0.02 |
| C=CC(=O)C1(O)C=CCC=C1 | 2.66 ± 0.02 | 0.30 ± 0.02 |

* * *

From C/C=C(\Cl)CCC

| product | barrier (eV) | reaction energy (eV) |
|---|---|---|
| C=C.C=C(Cl)CC | 2.63 ± 0.02 | 1.23 ± 0.02 |
| CC=C=CCC.Cl | 2.88 ± 0.02 | 1.37 ± 0.02 |
| C/C=C(/C)Cl.C=C | 3.68 ± 0.09 | 1.12 ± 0.02 |
| CC=C1CCC1.Cl | 3.83 ± 0.02 | 1.14 ± 0.02 |
| C[C@@H]1CCC[C@H]1Cl | 4.80 ± 0.02 | -0.60 ± 0.02 |

* * *

From B.CN

| product | barrier (eV) | reaction energy (eV) |
|---|---|---|
| BCN.[H][H] | 0.73 ± 0.01 | 0.20 ± 0.01 |

* * *

From Br.O=C/C=C\c1ccc(C(F)(F)F)cc1

| product | barrier (eV) | reaction energy (eV) |
|---|---|---|
| O=CC(Br)/C=C1/C=CC(C(F)(F)F)=CC1 | 1.38 ± 0.05 | 0.40 ± 0.05 |
| O=C/C=C\C1(Br)C=CC(C(F)(F)F)=CC1 | 1.90 ± 0.05 | 0.69 ± 0.05 |

* * *

From C=C=C(C)NC1(S)PC1(S)S

| product | barrier (eV) | reaction energy (eV) |
|---|---|---|
| C=C=C(C)NC(=S)C(P)(S)S | 1.05 ± 0.03 | -0.62 ± 0.03 |
| C=C/C(C)=[NH+]/C1([S-])PC1(S)S | 1.22 ± 0.03 | -0.27 ± 0.03 |
| C=C=C(C)[NH2+]C1([S-])PC1(S)S | 1.58 ± 0.03 | 0.74 ± 0.03 |
| C=C=C(C)NC(P)(S)C(=S)S | 1.80 ± 0.09 | -0.26 ± 0.03 |
| C=C=C(C)NC1=PC1(S)S.S | 2.30 ± 0.04 | 0.60 ± 0.03 |

* * *

From O=C/C=C/C(F)F.Oc1ccccc1

| product | barrier (eV) | reaction energy (eV) |
|---|---|---|
| O=C[C@@H]1[C@@H]2C=C[C@@H](C(O)=C2)[C@H]1C(F)F | 1.42 ± 0.04 | 0.03 ± 0.04 |

* * *

From Br.CS(=O)/C=C\C=O

| product | barrier (eV) | reaction energy (eV) |
|---|---|---|
| C[S+](O)/C=C\C=O.[Br-] | -0.22 ± 0.02 | -0.30 ± 0.02 |
| CS(=O)C(Br)/C=C\O | 0.65 ± 0.02 | -0.83 ± 0.03 |